Lowest calculated barriers found (electronic energies, gas phase; reactants and products apart; closed-shell steps only)

Start: CCCC1=C(C)NCO1

| product | barrier (kcal/mol) | reaction energy (kcal/mol) | kind |
|---|---|---|---|
| C=C.C=C1OCNC1C | 61 ± 1 | 26 ± 1 | loss of ethylene |
| CCCC1OC=[NH+][C-]1C | 66 ± 1 | 37 ± 1 | hydrogen shift |
| C=NC(C)C(=O)CCC | 71 ± 1 | 0 ± 1 |  |
| [CH2-]C1=C(CCC)OC[NH2+]1 | 81 ± 1 | 65 ± 1 | [1,3] hydrogen shift |
| CCC=C=C(C)NCO | 85 ± 1 | 20 ± 1 |  |

Start: CNC(=O)F.N=CCOCO

| product | barrier (kcal/mol) | reaction energy (kcal/mol) | kind |
|---|---|---|---|
| CNC(O)(F)/N=C\COCO | 48 ± 1 | 8 ± 1 | addition |
| CN(CO)C(=O)F.N=CCO | 69 ± 1 | -3 ± 1 |  |

Start: Cc1c[nH]c([SiH3])c1

| product | barrier (kcal/mol) | reaction energy (kcal/mol) | kind |
|---|---|---|---|
| CC1=CC([SiH3])N=C1 | 48 ± 1 | 13 ± 1 | [1,5] hydrogen shift |
| CC1=CC([SiH3])=NC1 | 50 ± 1 | 16 ± 1 | [1,5] hydrogen shift |
| CC1=C[NH+]([SiH2-])C=C1 | 91 ± 1 | 42 ± 1 |  |

Start: C=C(O)C1(C)N=CC(=O)S1

| product | barrier (kcal/mol) | reaction energy (kcal/mol) | kind |
|---|---|---|---|
| C[C@@]12N[C@@H](CC1=O)C(=O)S2 | 44 ± 2 | -19 ± 1 |  |
| C=C1O[C@@H]2N[C@@]1(C)SC2=O | 46 ± 2 | 3 ± 1 |  |
| CC1=C(O)COC(=S)C=N1 | 55 ± 1 | 22 ± 1 | [3,3] sigmatropic shift |
| C=C=O.CC1=NCC(=O)S1 | 55 ± 1 | 11 ± 1 | loss of ketene |
| C=C1OC(=O)C=NC1(C)S | 55 ± 1 | 9 ± 1 |  |
| C=C1O[C@@]2(O)C=N[C@]1(C)S2 | 63 ± 1 | 18 ± 1 |  |